Computed reactions, easiest found (electronic energies, gas phase; products apart; closed-shell steps only; from a machine-learned potential)

**C=C(C)C(=O)CC(=O)OC(F)(F)F**
  CC1=C(CC(=O)OC(F)(F)F)OC1   Ea = 55.8 ± 0.9 kcal/mol; ΔE 27.2 ± 0.9 kcal/mol  (ring closure (ring of 4))
  C=C(C)/C(O)=C\C(=O)OC(F)(F)F   Ea = 57.6 ± 0.9 kcal/mol; ΔE 7.5 ± 0.9 kcal/mol  ([1,3] hydrogen shift)
  C=C(C)/C(O)=C/C(=O)OC(F)(F)F   Ea = 70.2 ± 0.9 kcal/mol; ΔE -3.9 ± 0.9 kcal/mol  ([1,3] hydrogen shift)
  C=C1COC(OC(F)(F)F)CC1=O   Ea = 80.9 ± 0.9 kcal/mol; ΔE 13.9 ± 0.9 kcal/mol
  C=C1CC(O)(OC(F)(F)F)CC1=O   Ea = 84.2 ± 0.9 kcal/mol; ΔE 1.8 ± 0.9 kcal/mol
  CC1COC(OC(F)(F)F)=CC1=O   Ea = 89.2 ± 0.9 kcal/mol; ΔE 5.2 ± 0.9 kcal/mol
**C=CC(=O)CC(=O)C(F)F**
  C=C(OCC=C=O)C(F)F   Ea = 44.3 ± 0.7 kcal/mol; ΔE 20.6 ± 0.7 kcal/mol  ([3,3] sigmatropic shift)
  C=C/C(O)=C\C(=O)C(F)F   Ea = 58.9 ± 0.7 kcal/mol; ΔE 2.9 ± 0.7 kcal/mol  ([1,3] hydrogen shift)
  C=CC1(O)CC(=C(F)F)O1   Ea = 65.3 ± 0.7 kcal/mol; ΔE 32.5 ± 0.7 kcal/mol
  O=C1CCOC(=C(F)F)C1   Ea = 66.2 ± 0.7 kcal/mol; ΔE 6.1 ± 0.7 kcal/mol
  C=C=C(O)CC(=O)C(F)F   Ea = 75.6 ± 0.7 kcal/mol; ΔE 25.4 ± 0.7 kcal/mol  ([1,3] hydrogen shift)
  C=C=C1CC(O)(C(F)F)O1   Ea = 81.3 ± 0.7 kcal/mol; ΔE 35.7 ± 0.7 kcal/mol
  C=CC(=O)CC(O)=C(F)F   Ea = 81.4 ± 0.7 kcal/mol; ΔE 15.4 ± 0.7 kcal/mol  ([1,3] hydrogen shift)
**CC(=O)CC(=O)CC=O**
  CC1(O)CC(=O)C=CO1   Ea = 30.3 ± 0.4 kcal/mol; ΔE -4.3 ± 0.4 kcal/mol
  CC1=CC(=O)CC(O)O1   Ea = 31.8 ± 0.4 kcal/mol; ΔE -5.5 ± 0.4 kcal/mol
  C=C(O)CC=O.C=C=O   Ea = 58.5 ± 0.4 kcal/mol; ΔE 37.7 ± 0.4 kcal/mol  (loss of ketene)
  CC(=O)C/C(O)=C\C=O   Ea = 58.5 ± 0.4 kcal/mol; ΔE 1.6 ± 0.4 kcal/mol  ([1,3] hydrogen shift)
  C=C1CC(O)(CC=O)O1   Ea = 60.2 ± 0.4 kcal/mol; ΔE 22.8 ± 0.4 kcal/mol
  C/C(O)=C/C(=O)CC=O   Ea = 60.3 ± 0.4 kcal/mol; ΔE -3.2 ± 0.4 kcal/mol  ([1,3] hydrogen shift)
  CC(=O)/C=C(/O)CC=O   Ea = 61.0 ± 0.4 kcal/mol; ΔE 3.6 ± 0.4 kcal/mol  ([1,3] hydrogen shift)
  CC(=O)CC(=O)/C=C\O   Ea = 61.7 ± 0.4 kcal/mol; ΔE -4.5 ± 0.4 kcal/mol  ([1,3] hydrogen shift)
  CC(=O)CC(=O)/C=C/O   Ea = 62.9 ± 0.4 kcal/mol; ΔE 3.2 ± 0.4 kcal/mol  ([1,3] hydrogen shift)
  C/C(O)=C\C(=O)CC=O   Ea = 64.8 ± 0.4 kcal/mol; ΔE 7.3 ± 0.4 kcal/mol  ([1,3] hydrogen shift)
**CC(C)(C)C(=O)CC(=O)C(F)(F)F**
  CC(C)(C)/C(O)=C/C(=O)C(F)(F)F   Ea = 55.4 ± 0.9 kcal/mol; ΔE -6.1 ± 0.9 kcal/mol  ([1,3] hydrogen shift)
  C=C(OC(F)(F)C(=O)F)C(C)(C)C   Ea = 63.7 ± 0.9 kcal/mol; ΔE 10.1 ± 0.9 kcal/mol
  CC(C)(C)C(=O)/C=C(\O)C(F)(F)F   Ea = 65.6 ± 0.9 kcal/mol; ΔE -5.8 ± 0.9 kcal/mol  ([1,3] hydrogen shift)
  CC(C)C.O=C=CC(=O)C(F)(F)F   Ea = 86.0 ± 0.9 kcal/mol; ΔE 21.8 ± 0.9 kcal/mol
  CC(C)(C)C(=O)C=C=O.FC(F)F   Ea = 94.4 ± 1.0 kcal/mol; ΔE 14.7 ± 0.9 kcal/mol
**CS(=O)C(=O)CC(=O)C(F)F**
  C[S+](O)C(=O)/C=C(\[O-])C(F)F   Ea = 23.6 ± 0.8 kcal/mol; ΔE -2.8 ± 0.8 kcal/mol  ([1,4] hydrogen shift)
  CS(=O)/C(O)=C/C(=O)C(F)F   Ea = 67.3 ± 0.8 kcal/mol; ΔE -0.6 ± 0.8 kcal/mol  ([1,3] hydrogen shift)
  CS(=O)C1(O)CC(=C(F)F)O1   Ea = 75.9 ± 0.8 kcal/mol; ΔE 29.4 ± 0.8 kcal/mol
**COC(=O)CC(=O)c1ccco1**
  COC(=O)/C=C(/O)c1ccco1   Ea = 59.3 ± 0.5 kcal/mol; ΔE 9.9 ± 0.5 kcal/mol  ([1,3] hydrogen shift)
  COC(=O)/C=C(\O)c1ccco1   Ea = 61.3 ± 0.5 kcal/mol; ΔE -3.2 ± 0.5 kcal/mol  ([1,3] hydrogen shift)
  COC(=O)C=C=O.c1ccoc1   Ea = 77.1 ± 0.5 kcal/mol; ΔE 26.6 ± 0.5 kcal/mol
  COC(=O)CC(=O)C=C=CC=O   Ea = 89.0 ± 0.5 kcal/mol; ΔE 28.9 ± 0.5 kcal/mol
  C=C=CC(=O)C(=O)CC(=O)OC   Ea = 100.6 ± 0.5 kcal/mol; ΔE 31.3 ± 0.5 kcal/mol
  C=O.O=C(C[C]O)c1ccco1   Ea = 107.7 ± 0.5 kcal/mol; ΔE 85.7 ± 0.5 kcal/mol  (loss of formaldehyde)
  COCC(=O)c1ccco1.[C-]#[O+]   Ea = 108.1 ± 0.5 kcal/mol; ΔE 27.7 ± 0.5 kcal/mol  (loss of carbon monoxide)
**C#CCC(=O)CC(=O)S(C)(=O)=O**
  C#CCC(=O)C=C=O.CS(=O)O   Ea = 39.0 ± 0.9 kcal/mol; ΔE 18.2 ± 0.8 kcal/mol
  C#CCC1(O)CC(=O)S(=C)(=O)O1   Ea = 49.7 ± 0.8 kcal/mol; ΔE 41.4 ± 0.8 kcal/mol
  CS(=O)(=O)C(=O)Cc1ccco1   Ea = 61.2 ± 0.9 kcal/mol; ΔE -31.2 ± 0.9 kcal/mol
  C#CCC(=O)CC(=O)S(=C)(=O)O   Ea = 63.1 ± 0.8 kcal/mol; ΔE 43.1 ± 0.8 kcal/mol  ([1,3] hydrogen shift)
  CS1(=O)=C2CC(=O)CC(=CO2)O1   Ea = 86.7 ± 2.2 kcal/mol; ΔE 57.8 ± 0.9 kcal/mol
**C#CCC(=O)CC(=O)c1ccc(Cl)cc1**
  O=C1C=C(c2ccc(Cl)cc2)CC(=O)C1   Ea = 79.4 ± 2.3 kcal/mol; ΔE -38.8 ± 1.1 kcal/mol